Calculated barriers (electronic energies, gas phase; relative to separate molecules; closed-shell steps only; from a machine-learned potential)

**C/C=C(/O)[SiH2]C**
- C/C=C1/O[SiH]1C.[H][H]: barrier 64.0 ± 0.4 kcal/mol  (loss of hydrogen)
- C.C/C=C1/O[SiH2]1: barrier 67.9 ± 0.5 kcal/mol  (loss of methane)
- C[C@H]1[C@H](O)[Si@@H]1C: barrier 76.0 ± 2.0 kcal/mol
- C.C=CC(O)=[SiH2]: barrier 87.0 ± 0.4 kcal/mol  (loss of methane)

* * *

**C=C(C=O)OC.CN(C)C#CS**
- C=C(OC)C(O)C([S-])=C=[N+](C)C: barrier 7.5 ± 0.8 kcal/mol  (addition)
- COC(C)(C=O)C(=C=S)N(C)C: barrier 11.0 ± 0.8 kcal/mol  (addition)
- C=C(OC)C(O)SC#CN(C)C: barrier 31.4 ± 2.2 kcal/mol  (addition)

* * *

**C[C@]12CO[C@H](C1)SC2**
- CC1(CS)C=COC1: barrier 58.6 ± 0.7 kcal/mol
- CC1(CO)C=CSC1: barrier 70.0 ± 2.1 kcal/mol
- CC1(C=S)CCOC1: barrier 70.2 ± 2.1 kcal/mol